Calculated reaction path (gas phase, no zero-point energy; machine-learned potential, ±0.8 kcal/mol)

CC#CC1=CC(C)C(=N)OC1 → CC#C/C(=C/C(C)C#N)CO

22
reactant, positions in Å
C 0.30 4.55 -0.34
C 0.20 3.11 -0.11
C 0.08 1.92 0.06
C 0.02 0.52 0.32
C -0.79 -0.31 -0.34
C -0.82 -1.79 -0.09
C -0.83 -2.58 -1.40
C 0.31 -2.22 0.81
N 0.77 -3.40 0.78
O 0.71 -1.33 1.77
C 0.94 0.02 1.39
H 0.97 5.01 0.40
H 0.70 4.76 -1.33
H -0.67 5.03 -0.26
H -1.46 0.07 -1.10
H -1.74 -2.03 0.46
H -0.90 -3.64 -1.20
H 0.08 -2.39 -1.96
H -1.68 -2.26 -2.00
H 1.49 -3.50 1.50
H 0.81 0.61 2.30
H 1.98 0.13 1.07

22
transition state, 58.7 kcal/mol above the reactant
C 0.35 4.46 -0.25
C 0.25 3.02 -0.04
C 0.15 1.82 0.13
C 0.09 0.42 0.38
C -0.76 -0.37 -0.30
C -0.89 -1.87 -0.16
C -1.01 -2.55 -1.52
C 0.25 -2.44 0.58
N 1.13 -3.26 0.72
O 0.61 -1.36 1.91
C 1.04 -0.09 1.44
H 1.01 4.91 0.48
H 0.74 4.67 -1.24
H -0.63 4.92 -0.17
H -1.41 0.09 -1.03
H -1.79 -2.08 0.43
H -1.13 -3.62 -1.41
H -0.12 -2.35 -2.12
H -1.88 -2.15 -2.05
H 1.35 -2.36 1.69
H 1.07 0.61 2.27
H 2.05 -0.16 1.01

22
product, 5.9 kcal/mol relative to the reactant
C 0.95 4.26 -0.55
C 0.67 2.87 -0.21
C 0.43 1.71 0.04
C 0.18 0.36 0.44
C -0.40 -0.50 -0.44
C -0.78 -1.95 -0.21
C -1.69 -2.45 -1.34
C 0.42 -2.79 -0.13
N 1.38 -3.43 -0.03
O 0.43 -1.24 2.32
C 0.62 0.08 1.85
H 1.64 4.70 0.18
H 1.40 4.34 -1.53
H 0.03 4.85 -0.54
H -0.62 -0.11 -1.42
H -1.28 -2.04 0.75
H -1.96 -3.49 -1.18
H -1.18 -2.37 -2.30
H -2.59 -1.84 -1.37
H 1.12 -1.80 1.96
H 0.05 0.73 2.52
H 1.67 0.38 1.94

Changing bonds at start, saddle and product (Å; atoms numbered as listed): C8–O10 1.37, 1.75, 2.89; N9–H20 1.02, 1.34, 2.59; O10–H20 2.32, 1.27, 0.96


C/C=C1\CC(F)=C(Cl)[SiH2]1 → C/C=C1/[SiH2][C@@]2(Cl)[C@@H](F)[C@@H]12

17
reactant, positions in Å
C 1.70 -0.24 -2.00
C 1.28 -0.78 -0.67
C 0.27 -0.32 0.08
C -0.62 0.84 -0.34
C -1.64 1.05 0.74
F -2.51 2.03 0.53
C -1.65 0.28 1.84
Cl -2.82 0.49 3.09
Si -0.28 -0.96 1.75
H 1.11 0.62 -2.30
H 2.75 0.05 -1.98
H 1.60 -1.01 -2.77
H 1.86 -1.61 -0.30
H -0.05 1.77 -0.47
H -1.13 0.65 -1.28
H 0.72 -0.80 2.83
H -0.75 -2.36 1.76

17
transition state, 74.8 kcal/mol above the reactant
C 1.85 -0.11 -1.97
C 1.40 -0.68 -0.67
C 0.36 -0.22 0.08
C -0.44 0.93 -0.23
C -1.64 1.03 0.64
F -2.35 2.16 0.60
C -1.73 0.14 1.75
Cl -2.96 0.33 2.92
Si -0.29 -1.01 1.68
H 1.38 0.84 -2.20
H 2.93 0.03 -1.98
H 1.63 -0.81 -2.79
H 1.94 -1.55 -0.31
H -0.36 1.58 -1.09
H -1.91 0.35 -0.30
H 0.60 -0.86 2.85
H -0.60 -2.44 1.52

17
product, 29.5 kcal/mol relative to the reactant
C 1.61 0.03 -2.03
C 1.53 -0.48 -0.63
C 0.45 -0.40 0.16
C -0.90 0.17 -0.18
C -1.32 1.30 0.70
F -0.39 2.07 1.33
C -1.64 -0.05 1.20
Cl -3.32 -0.51 1.36
Si -0.13 -0.97 1.83
H 0.69 0.51 -2.34
H 2.42 0.75 -2.12
H 1.82 -0.78 -2.73
H 2.42 -0.96 -0.23
H -1.38 0.05 -1.14
H -2.15 1.90 0.35
H 0.52 -0.51 3.07
H -0.42 -2.41 1.91

Bond lengths, start to saddle to product (Å; atoms in order): C4–H15 1.09, 1.59, 2.20; C4–C7 2.47, 2.49, 1.58; C5–H15 2.12, 1.19, 1.08